Easiest calculated reactions found for O=C(O)C1C=CCC1, by partner (electronic energies, gas phase; relative to separate molecules; ±0.7 kcal/mol)

| partner | products | barrier (kcal/mol) | reaction energy (kcal/mol) |
|---|---|---|---|
| phosphaethene | CPOC(=O)C1C=CCC1 | 13.1 | -33.4 |
| hydrogen cyanide | N=CC1C=C(C(=O)O)CC1 | 36.4 | -11.3 |
| formonitrile oxide | O=C(O)[C@@H]1CC[C@H]2ON=C[C@H]21 | 11.5 | -47.8 |
| cyclopentadiene | O=C(O)[C@@H]1CC[C@@H]2[C@H]1[C@H]1C=C[C@@H]2C1 | 22.3 | -28.5 |
| formic acid | O=COC(O)(O)C1C=CCC1 | 14.1 | +2.2 |
| hydrazine | NNC(O)(O)C1C=CCC1 | 31.6 | -2.4 |
| nitrone | CN1C[C@@H]2CC[C@@H](C(=O)O)[C@@H]2O1 | 18.0 | -34.0 |
| hydrogen fluoride | OC(O)(F)C1C=CCC1 | 32.2 | -0.3 |
| ozone | O=C(O)[C@@H]1CC[C@@H]2OOO[C@@H]21 | 0.6 | -58.6 |
| hydrogen bromide | OC(O)(Br)C1C=CCC1 | 19.4 | +2.1 |
| hydrogen chloride | OC(O)(Cl)C1C=CCC1 | 23.9 | +3.4 |